Hydrogen transfer between molecules, calculated (gas phase, no zero-point energy; relative to separate molecules; products in contact)

barrier, reaction energy in kcal/mol
C=C(O)CP.N=[N+]1C=NC([O-])=NP1>>C=C([O-])CP.N=[N+]1C=NC(=O)NP1  7.9 ± 2.2  -16.6 ± 2.2
CC(=O)c1cccs1.[CH2-][S+](C)C>>C=C([O-])c1cccs1.C[S+](C)C  14.8 ± 0.8  -4.7 ± 0.8
C1=NC2=C(CS2)O1.O=NCCOP>>C1=NC2=[S+]CC2O1.O=NCCO[PH-]  27.8 ± 2.2  +23.9 ± 2.2
C#CC(N)=C=O.C#CC(O)SC>>C#C/C(N)=C/[O-].C#CC(O)[S+]=C  40.0 ± 2.2  +25.7 ± 2.2
C=C1CCC1=S.O=C1PC=C1O>>CC1=C([S-])CC1.O=C1P=CC1=[OH+]  12.6 ± 0.8  +10.5 ± 2.2